Lowest calculated barriers found (electronic energies, gas phase; products apart; closed-shell steps only; ±0.6 kcal/mol)

Start: CC(=O)O/C=C\CP
* CC=O.O=C/C=C\P, activation energy 66 kcal/mol   ΔE = 29 kcal/mol
* C=C=O.O=CCCP, activation energy 68 kcal/mol   ΔE = 31 kcal/mol
* C1=COPC1.CC=O, activation energy 71 kcal/mol   ΔE = 11 kcal/mol
* C=C=O.O/C=C\CP, activation energy 75 kcal/mol   ΔE = 38 kcal/mol
* C=C(O)O/C=C\CP, activation energy 76 kcal/mol   ΔE = 27 kcal/mol


Start: CC(C)C#CC#CBr
* CC1CC1=C=C=CBr, activation energy 82 kcal/mol   ΔE = 10 kcal/mol
* C#CC#CBr.C=CC, activation energy 105 kcal/mol   ΔE = 30 kcal/mol